Computed barriers and reaction energies (gas phase, electronic energies; reactants and products apart; closed-shell steps only; from a machine-learned potential)

reactant: C[N:2]([CH3:1])[NH:3]C#[N:4]
product: C(=[NH:3])=[NH:4].C[N:2]=[CH2:1]
bonds: broken C1–H5, N2–N3; formed N4–H5
barrier: 41.9 ± 0.4 kcal/mol
reaction energy: -3.3 ± 0.4 kcal/mol

reactant: CN([CH3:1])[NH:2][C:3]#N
product: C[N+](=[CH2:1])[NH-:2].N#[CH:3]
bonds: broken C1–H4, N2–C3; formed C3–H4
barrier: 53.1 ± 0.4 kcal/mol
reaction energy: 30.2 ± 0.4 kcal/mol

reactant: C[C:1](SP)=[NH:2].ClSC/[CH:4]=C/[PH2:3]
product: C[C@@H:1](SP)[NH:2][C@@H:4](C=[PH:3])CSCl
bonds: broken P3–H5; formed C1–H5, N2–C4
barrier: 35.1 ± 0.8 kcal/mol
reaction energy: -6.1 ± 0.8 kcal/mol

reactant: P/[CH:3]=[CH:4]/CSCl.PSC([CH3:1])=[NH:2]
product: PSC(=[CH2:1])[NH:2][CH:4](CSCl)[CH2:3]P
bonds: broken C1–H5; formed N2–C4, H5–C3
barrier: 40.4 ± 0.8 kcal/mol
reaction energy: -9.8 ± 0.8 kcal/mol

reactant: P/[CH:3]=[CH:4]/CSCl.PSC([CH3:1])=[NH:2]
product: PSC(=[CH2:1])[NH:2][CH:3](P)[CH2:4]CSCl
bonds: broken C1–H5; formed N2–C3, H5–C4
barrier: 42.4 ± 0.8 kcal/mol
reaction energy: -8.0 ± 0.8 kcal/mol

reactant: CC1=[CH:3][C@@H]([CH:2]=[CH2:1])[C@H](C)[CH2:4]1
product: CC1=[CH:4][C@@H](C)[C@@H]2[C@H:2]([CH3:1])[C@H:3]12
bonds: broken C4–H5; formed C1–H5, C2–C3
barrier: 47.6 ± 0.4 kcal/mol
reaction energy: 4.7 ± 0.4 kcal/mol

reactant: CC1=C[C@@H:3]([CH:2]=[CH2:1])[C@H](C)C1
product: CC1=C[C:3]2(C(C)C1)[CH2:1][CH2:2]2
bonds: broken C3–H4; formed C1–C3, C2–H4
barrier: 66.8 ± 2.0 kcal/mol
reaction energy: 5.6 ± 0.4 kcal/mol

reactant: C[C@H]1C[C:4](C)=[CH:3][C@@H]1[CH:2]=[CH2:1]
product: C[C@H]1C[C@:4]2(C)[CH2:1][C@@H:2]3[C@H]1[C@@H:3]32
bonds: formed C1–C4, C2–C3
barrier: 67.0 ± 0.4 kcal/mol
reaction energy: 13.2 ± 0.4 kcal/mol

reactant: CC1=C[C@H:2](C=[CH2:1])[C@@H](C)C1
product: CC1=C/[C:2](=C/[CH3:1])C(C)C1
bonds: broken C2–H3; formed C1–H3
barrier: 83.5 ± 0.4 kcal/mol
reaction energy: -7.1 ± 0.4 kcal/mol

reactant: CC/C(=C(\CN)N=[CH2:1])[CH3:2]
product: CCC(/C(CN)=N\[CH3:1])=[CH2:2]
bonds: broken C2–H3; formed C1–H3
barrier: 35.8 ± 0.7 kcal/mol
reaction energy: -2.4 ± 0.6 kcal/mol

reactant: CC/C(C)=[C:2](/N=[CH2:1])[CH2:3][NH2:4]
product: CCC(C)=[C:2]=N[CH3:1].[CH2:3]=[NH:4]
bonds: broken C2–C3, N4–H5; formed C1–H5
barrier: 59.6 ± 0.6 kcal/mol
reaction energy: 27.5 ± 0.6 kcal/mol

reactant: C/[C:2](C[CH3:3])=C(/CN)N=[CH2:1]
product: C[C:2]1(/C(CN)=N\[CH3:1])C[CH2:3]1
bonds: broken C3–H4; formed C1–H4, C2–C3
barrier: 70.1 ± 0.7 kcal/mol
reaction energy: 4.2 ± 0.6 kcal/mol

reactant: C=N/C(=C(/CC)[CH3:3])[CH2:1][NH2:2]
product: C=NC(C(CC)=[CH2:3])=[CH2:1].[NH3:2]
bonds: broken C1–N2, C3–H4; formed N2–H4
barrier: 71.0 ± 0.7 kcal/mol
reaction energy: 10.9 ± 0.6 kcal/mol

reactant: C[CH:1]([SH:2])[CH:3]=[S:4]
product: C[C@@H:1]1[C@@H:3]([SH:2])[S:4]1
bonds: broken C1–S2; formed C1–S4, S2–C3
barrier: 33.9 ± 0.4 kcal/mol
reaction energy: -1.1 ± 0.4 kcal/mol

reactant: C[CH:1](C=[S:3])[SH:2]
product: C/[C:1](=C/[SH:3])[SH:2]
bonds: broken C1–H4, S2–H5; formed S2–H4, S3–H5
barrier: 39.7 ± 0.4 kcal/mol
reaction energy: -1.8 ± 0.3 kcal/mol

reactant: C[CH:1](S)[CH:2]=S
product: C[C:1](=[SH+])[CH2:2][S-]
bonds: broken C1–H3; formed C2–H3
barrier: 45.0 ± 0.3 kcal/mol
reaction energy: 42.5 ± 2.0 kcal/mol

reactant: C[CH:1](S)C=[S:2]
product: C/[C:1](S)=C\[SH:2]
bonds: broken C1–H3; formed S2–H3
barrier: 60.7 ± 0.3 kcal/mol
reaction energy: 0.1 ± 0.3 kcal/mol

reactant: CC([SH:1])[CH:2]=S
product: CC1[S:1][C:2]1=S.[H:3][H:4]
bonds: broken S1–H3, C2–H4; formed S1–C2, H3–H4
barrier: 72.6 ± 0.3 kcal/mol
reaction energy: 30.9 ± 0.4 kcal/mol

reactant: Cl/N=C(\Cl)[C:1]1([Br:2])CC[CH2:3]1
product: Cl/N=C(\Cl)[C:1]1=[CH:3]CC1.[BrH:2]
bonds: broken C1–Br2, C3–H4; formed Br2–H4
barrier: 54.8 ± 0.7 kcal/mol
reaction energy: 22.2 ± 0.6 kcal/mol

reactant: Cl/N=C(\Cl)[C:1]1([Br:2])C[CH2:3][CH2:4]1
product: Cl/N=C(\Cl)[C:1]1([CH2:4][Br:2])C[CH2:3]1
bonds: broken C1–Br2, C3–C4; formed C1–C3, Br2–C4
barrier: 62.0 ± 0.6 kcal/mol
reaction energy: 0.6 ± 0.6 kcal/mol

reactant: Cl/N=C(\Cl)[C:1]1([Br:2])CC[CH2:3]1
product: Cl/N=C(\Cl)[C@H:1]1CC[C@H:3]1[Br:2]
bonds: broken C1–Br2, C3–H4; formed C1–H4, Br2–C3
barrier: 72.3 ± 0.6 kcal/mol
reaction energy: -0.7 ± 0.6 kcal/mol

reactant: Cl/[C:3](=[N:2]\[Cl:1])[C:4]1(Br)CCC1
product: Cl[C:3]([Cl:1])=[N:2][C:4]1(Br)CCC1
bonds: broken Cl1–N2, C3–C4; formed Cl1–C3, N2–C4
barrier: 80.8 ± 0.6 kcal/mol
reaction energy: -14.9 ± 0.6 kcal/mol

reactant: Cl/N=[C:1](\[Cl:2])[C:3]1(Br)CC[CH2:4]1
product: Cl/N=[C:1]1\[C:3](Br)([Cl:2])CC[CH2:4]1
bonds: broken C1–Cl2, C3–C4; formed C1–C4, Cl2–C3
barrier: 86.4 ± 0.6 kcal/mol
reaction energy: -14.8 ± 0.7 kcal/mol

reactant: Cl/N=[C:1](\[Cl:2])[C:3]1(Br)CC[CH2:4]1
product: ClN=[C:1]=[C:3](Br)CC[CH2:4][Cl:2]
bonds: broken C1–Cl2, C3–C4; formed Cl2–C4
barrier: 93.7 ± 2.1 kcal/mol
reaction energy: 12.3 ± 0.7 kcal/mol

reactant: C[C@:1]12C[C@H:2]([S:3]1)[C@@H:4]2F
product: C/[C:1](C[CH:2]=[S:3])=[CH:4]\F
bonds: broken C1–S3, C2–C4
barrier: 46.7 ± 0.5 kcal/mol
reaction energy: -16.5 ± 0.5 kcal/mol

reactant: C[C@:1]12C[C@H:2]([S:3]1)[C@@H:4]2F
product: C[C:1](C/[CH:2]=[CH:4]/F)=[S:3]
bonds: broken C1–C4, C2–S3
barrier: 49.0 ± 0.5 kcal/mol
reaction energy: -18.9 ± 0.5 kcal/mol

reactant: C[C@:1]12C[C@H]([S:2]1)[C@@H:3]2F
product: C[C@@H:1]1C[C@@H]2[S:2][C@@:3]21F
bonds: broken C1–S2, C3–H4; formed C1–H4, S2–C3
barrier: 62.6 ± 2.1 kcal/mol
reaction energy: -12.7 ± 0.5 kcal/mol

reactant: CP(O)O[O:3][CH2:2][NH:1]C
product: CP(O)O[OH:3].C[N:1]=[CH2:2]
bonds: broken N1–H4, C2–O3; formed O3–H4
barrier: 45.0 ± 0.6 kcal/mol
reaction energy: 19.1 ± 0.6 kcal/mol

reactant: CP(O)[O:4][O:3][CH2:2][NH:1]C
product: CP(O)[O:4][CH2:2][O:3][NH:1]C
bonds: broken N1–C2, O3–O4; formed N1–O3, C2–O4
barrier: 51.0 ± 0.6 kcal/mol
reaction energy: -22.9 ± 0.6 kcal/mol

reactant: CNCOO[P:1]([CH3:2])[OH:3]
product: CNCOO[P:1]=[O:3].[CH4:2]
bonds: broken P1–C2, O3–H4; formed C2–H4
barrier: 64.2 ± 0.6 kcal/mol
reaction energy: 8.2 ± 0.6 kcal/mol